Isomers, calculated energies in kcal/mol (gas phase, electronic energies; best shapes found)

C=C(CC=C=O)C(=O)F  0.0
C=C1CC(C(=O)F)C1=O  0.1 ± 0.6
C=C1CC=C1OC(=O)F  14.8 ± 0.6
O=C(F)C[C@]12C[C@H]1C2=O  22.6 ± 0.6
C=C=C(C=C)OC(=O)F  22.8 ± 0.6
CC1=CC=C1OC(=O)F  48.7 ± 0.6

C=CC[SiH2]OC=C  0.0
O=CCC/C=C/[SiH3]  20.1 ± 0.5
C=COC([SiH3])C=C  42.4 ± 0.5
C=CO[C@H]1[SiH2][C@@H]1C  50.7 ± 0.5
C=C[C-]([SiH3])/[O+]=C\C  77.3 ± 2.1
C=C[OH+]/C([SiH3])=C\[CH2-]  110.8 ± 0.5

C[C@@H](C[C@H](C)Cl)C(=S)S  0.0
CC(CC(C)Cl)=C(S)S  8.2 ± 0.6
C/C(CC(C)Cl)=C(/[S-])[SH2+]  47.6 ± 0.6
C/C(CC(C)Cl)=C(\[S-])[SH2+]  48.5 ± 0.6

NCC1=CCCCO1  0.0
C=C[C@H]1CN[C@@H](C)O1  7.2 ± 0.6
C=C[C@H]1CN[C@H](C)O1  8.0 ± 0.6
NC/C=C/CCC=O  9.3 ± 0.6
NC/C=C\CCC=O  10.9 ± 0.6
C=COC(C=C)CN  24.4 ± 0.6

CC(C)=C=C=C=O  0.0
CC1=C(C=C=O)C1  9.9 ± 0.3
C=C1CC1=C=CO  34.2 ± 0.3
CC1=CC1=C=CO  38.6 ± 0.3
CC1=C(C#CO)C1  41.3 ± 0.3

FC(F)(F)OC1C=COCC1  0.0
C=CC(CC=O)OC(F)(F)F  8.7 ± 0.8
C=COC/C=C/OC(F)(F)F  25.6 ± 0.8